Calculated reactions, lowest barriers found (gas phase, electronic energies; relative to separate molecules; products apart, ions in contact; closed-shell steps only)

Reactant: CCN(C)[SiH3]
Product: C=C.CN[SiH3]
Reaction energy: +0.88 ± 0.02 eV
Barrier: 3.17 ± 0.02 eV

Reactant: CCN(C)[SiH3]
Product: CN1CC[SiH2]1.[H][H]
Reaction energy: +1.19 ± 0.02 eV
Barrier: 3.33 ± 0.02 eV

Reactant: CCN(C)[SiH3]
Product: C/C=N/C.[SiH4]
Reaction energy: +1.39 ± 0.02 eV
Barrier: 3.45 ± 0.02 eV

Reactant: CCN(C)[SiH3]
Product: C=NCC.[SiH4]
Reaction energy: +1.56 ± 0.02 eV
Barrier: 3.61 ± 0.02 eV

Reactant: CCN(C)[SiH3]
Product: CCN1C[SiH2]1.[H][H]
Reaction energy: +2.04 ± 0.02 eV
Barrier: 3.92 ± 0.02 eV


Reactant: CS/C([O-])=N\CC(F)(F)F
Product: CO/C([S-])=N/CC(F)(F)F
Reaction energy: +0.16 ± 0.03 eV
Barrier: 2.73 ± 0.03 eV

Reactant: CS/C([O-])=N\CC(F)(F)F
Product: FC[S-].O=C=NCC(F)F
Reaction energy: +0.65 ± 0.03 eV
Barrier: 4.16 ± 0.03 eV


Reactant: CN[C@]1(N=O)C[C@@H]1C
Product: C=CC/C(=N/O)NC
Reaction energy: -1.04 ± 0.02 eV
Barrier: 1.62 ± 0.02 eV

Reactant: CN[C@]1(N=O)C[C@@H]1C
Product: C=C(C)/C(=N\O)NC
Reaction energy: -1.00 ± 0.02 eV
Barrier: 1.66 ± 0.03 eV


Reactant: CCC(/C=C\S)C(CC)CC
Product: CC/C=C/C=S.CCCCC
Reaction energy: +0.68 ± 0.03 eV
Barrier: 2.73 ± 0.03 eV

Reactant: CCC(/C=C\S)C(CC)CC
Product: CC/C=C\C=S.CCCCC
Reaction energy: +0.76 ± 0.03 eV
Barrier: 3.25 ± 0.04 eV


Reactant: C/C=C(\O)NC.NOC1CNC1
Product: CCC(O)(NC)N1CC(ON)C1
Reaction energy: -0.99 ± 0.04 eV
Barrier: 2.32 ± 0.04 eV

Reactant: C/C=C(\O)NC.NOC1CNC1
Product: CN[C@H](O)[C@@H](C)NOC1CNC1
Reaction energy: -0.73 ± 0.04 eV
Barrier: 2.81 ± 0.04 eV


Reactant: COC(C=[N+]([O-])[O-])OC(F)(F)F
Product: COC1C=[N+]([O-])O1.[O-]C(F)(F)F
Reaction energy: +0.05 ± 0.04 eV
Barrier: 0.70 ± 0.04 eV

Reactant: COC(C=[N+]([O-])[O-])OC(F)(F)F
Product: COC([C]N([O-])O)OC(F)(F)F
Reaction energy: +1.36 ± 0.04 eV
Barrier: 2.19 ± 0.04 eV

Reactant: COC(C=[N+]([O-])[O-])OC(F)(F)F
Product: COC([O-])/C=[N+](/[O-])OC(F)(F)F
Reaction energy: +1.12 ± 0.04 eV
Barrier: 3.60 ± 0.04 eV


Reactant: O=CC#CN=C=S
Product: S=C1N=C=C=CO1
Reaction energy: +1.94 ± 0.02 eV
Barrier: 2.35 ± 0.02 eV

Reactant: O=CC#CN=C=S
Product: C#CC(=O)N=C=S
Reaction energy: -0.45 ± 0.02 eV
Barrier: 3.16 ± 0.02 eV

Reactant: O=CC#CN=C=S
Product: O=CC1=C=N[C]S1
Reaction energy: +2.14 ± 0.09 eV
Barrier: 3.23 ± 0.02 eV

Reactant: O=CC#CN=C=S
Product: O=CC#CC1=NS1
Reaction energy: +1.64 ± 0.02 eV
Barrier: 3.37 ± 0.09 eV

Reactant: O=CC#CN=C=S
Product: O=C=C=CN=C=S
Reaction energy: -0.38 ± 0.02 eV
Barrier: 3.49 ± 0.02 eV


Reactant: C=C1C(=C)[C@H](C)S[C@H]1C
Product: C=C1[C@H](C)S[C@H]2C[C@@]12C
Reaction energy: +0.24 ± 0.03 eV
Barrier: 3.19 ± 0.09 eV

Reactant: C=C1C(=C)[C@H](C)S[C@H]1C
Product: C=C1CCSC(C)C1=C
Reaction energy: -0.04 ± 0.03 eV
Barrier: 3.94 ± 0.03 eV